Calculated relative energies of isomers, kcal/mol (gas phase, electronic energies; best shapes found; ±0.6 kcal/mol)

CC#C/C(C)=C/CC=S  0.0
CC1=C=C(C)[C@@H]2C[C@@H]2S1  8.5
C=CC1C(C)=C1C(C)=S  11.6

---

CN[C@@]1(C)SN(N)[C@@H]1C  0.0
C/N=C(\C)C(C)N(N)S  2.1
C=C(NC)C(C)N(N)S  7.0

---

O=C1OCCC1Oc1ccccc1  0.0
C=CC(Oc1ccccc1)C(=O)O  8.3
O=CCC(C=O)Oc1ccccc1  20.1
O=C1C=CC=CC1OC1=CCCO1  45.7

---

CCC(C)C(=N)C=N  0.0
CC[C@@H](C)C1=N[C@H]1N  22.1
CC[C@]1(C)C(=N)[C@H]1N  27.9

---

CO/C(=C/SCOPO)SC  0.0
CO[C@@]1(SC)POCS[C@H]1O  5.6
COC(C=O)(POCS)SC  18.2

---

N=C(O)/C(=C\O)CS  0.0
N/C(O)=C(\C=O)CS  0.0
N=C(O)C1(CO)CS1  6.7
N/C(O)=C1\CSC1O  13.4